[1,5] hydrogen shift, calculated (electronic energies, gas phase; closed-shell steps only; from a machine-learned potential)

(reaction energy, barrier; kcal/mol)
C=C(C)/N=C(/C=C\N)CC → C=C(C)N/C(=C\C=N)CC: 2 ± 1, 10 ± 1
N#CCC(/C=C\[O-])CCl → N#C[CH-]C(/C=C\O)CCl: 13 ± 1, 14 ± 1
N=C/N=C(/N)CF → N/C=N\C(N)=C\F: 8 ± 1, 28 ± 1
CC(=C=CCN)C(F)=C(C)C → C=C(C)/C(F)=C(C)\C=C\CN: -13 ± 1, 30 ± 1
C/C=C(/CN)N=N → C=C/C(CN)=N\N: -3 ± 1, 30 ± 1
C=NC1=C(O)CCS1 → C/N=C1/SCCC1=O: -5 ± 1, 34 ± 1
C#C/C(C#CCOC)=C\O → C=C=C(C#CCOC)C=O: -5 ± 1, 38 ± 1
CC(=O)C#CC=C=S → CC(O)=C=C=C=C=S: 12 ± 1, 54 ± 1
NC1=CC=C=C1CF → N=C1C=CC=C1CF: -57 ± 2, 77 ± 2
[BH3-][NH2+]Cc1ccco1 → [BH3-][NH2+]/C=C1/C=CCO1: 15 ± 1, 89 ± 1